Addition, calculated (electronic energies, gas phase; relative to separate molecules; closed-shell steps only; ±0.8 kcal/mol)

barrier, reaction energy in kcal/mol
CCN1NO1.S=C(S)C1=CC1>>SC(S)=C1CC1CCN1NO1  53.1  -29.4
Cc1cc(S)co1.N=C1CP1>>CC1=CC(=S)[C@H]([C@@]2(N)CP2)O1  11.8  -33.5
C=CSC(=S)Br.S=C1CCOC1>>S=C(Br)SCCSC1=CCOC1  25.2  -23.0
FC1=CN=[PH]=C1F.SCC1=NC1>>FC1=C(F)[C@H]([C@]2(CS)C=N2)NP1  39.5  -15.1
CC1OC=CO1.CNC(S)C=O>>C[C@H]1OC[C@H](N(C)[C@@H](S)C=O)O1  54.0  -23.8
C/C=N/CCO.ClC(Br)=C1CC1>>C/C=N/CCOC(Cl)(Br)C1CC1  55.2  -30.5